Easiest reactions found, calculated (gas phase, electronic energies; reactants and products apart; closed-shell steps only)

reaction, barrier, reaction energy (kcal/mol)
CN1[C@H]2C[C@@]2(C)[C@@]1(C)Cl >> CC1=C(C)N(C)C(Cl)C1  34.7 ± 2.1  -33.7 ± 0.6
CN1[C@H]2C[C@@]2(C)[C@@]1(C)Cl >> C/N=C\C/C(C)=C(/C)Cl  56.7 ± 2.1  -14.2 ± 0.6
CC(S)C(=S)ON >> C[C@H]1S[C@]1(S)ON  36.4 ± 0.5  12.5 ± 0.5
CC(S)C(=S)ON >> CC(S)C(=O)SN  39.4 ± 2.1  -38.3 ± 0.5
CC(S)C(=S)ON >> CC1SC1=S.NO  49.7 ± 0.5  27.1 ± 0.5
CC(S)C(=S)ON >> C/C(S)=C(/S)ON  65.3 ± 0.5  15.2 ± 0.5
CC=C=NC=N.OC(CCl)N=S >> CC=C=NCNS/N=C(\O)CCl  12.9 ± 2.2  -38.1 ± 2.2
CC=C=NC=N.OC(CCl)N=S >> CC=C=N[C@H](N)O[C@H](CCl)N=S  30.7 ± 2.2  -10.5 ± 2.2
CC=C=NC=N.OC(CCl)N=S >> C/C=C(\N=C/N)OC(CCl)N=S  40.5 ± 2.2  -28.7 ± 2.2
SC1=C2CCCC2CC1 >> S=C1CC[C@H]2CCC[C@@H]12  50.0 ± 0.6  -4.0 ± 0.6
SC1=C2CCCC2CC1 >> C=C1C(=S)CCC1CC  79.2 ± 0.8  8.0 ± 0.6
SC1=C2CCCC2CC1 >> C=C[C@H]1CC[C@H](S)C1=C  80.2 ± 0.6  18.4 ± 0.6
SC1=C2CCCC2CC1 >> CCCC1=CCC=C1S  85.2 ± 0.6  9.2 ± 0.6
CC(=O)CN1NS1.FC1=C=NNC1 >> CC(=O)C/N=[NH+]\SC1=C(F)CN[N-]1  -2.3 ± 2.2  -56.5 ± 2.2
CC(=O)CN1NS1.FC1=C=NNC1 >> C=C(CN1NS1)OC1(F)C=NNC1  10.2 ± 0.9  -69.0 ± 0.9
CC(=O)CN1NS1.FC1=C=NNC1 >> CC(O)(CN1NS1)C1=NNC=C1F  11.2 ± 0.9  -97.4 ± 0.9
CC(=O)CN1NS1.FC1=C=NNC1 >> CC(O)(CN1NS1)C1=C(F)CN=N1  28.4 ± 1.0  -72.4 ± 0.9
CCP(C)C=C=O >> C/P=C\C=O.C=C  60.9 ± 0.5  36.4 ± 0.5
CCP(C)C=C=O >> C/P=C/C=O.C=C  65.3 ± 0.5  34.8 ± 0.5
CCP(C)C=C=O >> CC/P=C\C(C)=O  68.4 ± 0.5  5.0 ± 0.5
CCP(C)C=C=O >> C#CO.C/C=P\C  68.5 ± 0.5  66.1 ± 0.5
CCP(C)C=C=O >> CP1CCC(=O)C1  69.8 ± 0.5  -17.1 ± 0.5
ClC1OSS1.O=C(F)CF >> FC[C@]1(F)OS[C@@H](Cl)OS1  47.7 ± 2.1  -4.0 ± 0.7
CC[C@](C)([C@@H](C)S)[C@@](C)(N)Cl >> CC[C@@](C)(C(C)=N)[C@@H](C)S.Cl  21.0 ± 0.8  11.2 ± 0.8
CC[C@](C)([C@@H](C)S)[C@@](C)(N)Cl >> C=C[C@@](C)(CC)[C@@](C)(N)Cl.S  66.8 ± 0.8  19.2 ± 0.8
CC[C@](C)([C@@H](C)S)[C@@](C)(N)Cl >> C=C(Cl)[C@](C)(CC)[C@@H](C)S.N  80.2 ± 0.8  17.4 ± 0.8
CC[C@](C)([C@@H](C)S)[C@@](C)(N)Cl >> CC=S.CC[C@@H](C)[C@@](C)(N)Cl  81.5 ± 0.8  15.4 ± 0.8
CC[C@](C)([C@@H](C)S)[C@@](C)(N)Cl >> CC(=N)Cl.CC[C@H](C)[C@@H](C)S  101.4 ± 0.8  11.6 ± 0.8
CC[C@](C)([C@@H](C)S)[C@@](C)(N)Cl >> C=C(N)Cl.CC[C@H](C)[C@@H](C)S  113.3 ± 0.8  21.1 ± 0.8
CC1C=C(N=C=S)OCC1=O >> C[C@H]1C(=O)C[C@H]1C(=O)N=C=S  55.7 ± 2.2  -4.1 ± 0.8
CC1C=C(N=C=S)OCC1=O >> CC1C=C(N=C=S)OC=C1O  68.5 ± 0.8  7.5 ± 0.8
CC1C=C(N=C=S)OCC1=O >> CC1=C(O)COC(N=C=S)=C1  72.0 ± 0.8  4.6 ± 0.8
CC1C=C(N=C=S)OCC1=O >> CC1C=C(/N=C/[S-])[O+]=CC1=O  77.7 ± 2.2  55.4 ± 2.1
C[C@H]1C[C@@]1(C)NOCCl >> C=CC.C=O.CC#N.Cl  39.3 ± 0.6  -6.7 ± 0.7
COC(C)CO.COC(P)=S >> COC(C)COP.CO[C]S  57.4 ± 0.8  40.5 ± 0.8
COC(C)CO.COC(P)=S >> CO.COC(CO)CC(P)=S  86.2 ± 0.8  9.4 ± 0.8
C/C(NOS)=C(/S)OC=O >> CC(=N)C(S)(OC=O)[SH]=O  7.2 ± 0.7  -31.8 ± 0.7
C/C(NOS)=C(/S)OC=O >> C/C(N[SH]=O)=C(/S)OC=O  12.1 ± 0.7  -30.7 ± 0.7
C/C(NOS)=C(/S)OC=O >> CC(=C=S)NOS.O=CO  28.9 ± 0.7  18.6 ± 0.7